Calculated reactions, lowest barriers found (electronic energies, gas phase; reactants and products apart; closed-shell steps only)

reaction, barrier, reaction energy (kcal/mol)
CC1=CC(=N)C1(C)O -> C/C(O)=C(/C)C=C=N | 33 ± 1 | +3 ± 1
CC1=CC(=N)C1(C)O -> C/C(=C/C#N)C(C)O | 80 ± 1 | -20 ± 1
Br.N#CCCO -> N=C(Br)CCO | 24 ± 1 | -7 ± 1
Br.N#CCCO -> N#CCCBr.O | 51 ± 1 | -7 ± 1
CC[C@@H]1C=CC[C@@H]1C -> CC.CC1C=CC=C1 | 79 ± 1 | +18 ± 1
CC[C@@H]1C=CC[C@@H]1C -> CC[C@@H]1C[C@H]2C[C@@H]1C2 | 82 ± 2 | +11 ± 1
NCCCc1sccc1N=S -> NCC/C=C1/SC=C/C1=N/S | 28 ± 2 | +6 ± 2
NCCCc1sccc1N=S -> NCC/C=C1/SC=C/C1=[NH+]\[S-] | 46 ± 2 | -2 ± 2
NCCCc1sccc1N=S -> NC[C@@H]1C[C@]12SC=C/C2=N/S | 48 ± 2 | +11 ± 2
NCCCc1sccc1N=S -> C=CCc1sccc1N=S.N | 71 ± 2 | +17 ± 2
NCCCc1sccc1N=S -> NCCc1snc2ccsc12.[H][H] | 80 ± 2 | -7 ± 2
C=CC(=C)C.CC(C)(C)CO -> C=C(C)CCC(O)C(C)(C)C | 89 ± 1 | -23 ± 1
S=C(CBr)OCCCl -> C=CCl.O=C(S)CBr | 48 ± 1 | +15 ± 1
S=C(CBr)OCCCl -> S/C(=C/Br)OCCCl | 62 ± 1 | +17 ± 1
S=C(CBr)OCCCl -> C=CCl.OC(=S)CBr | 67 ± 1 | +17 ± 1
S=C(CBr)OCCCl -> C=COC(=S)CBr.Cl | 68 ± 1 | +19 ± 1
S=C(CBr)OCCCl -> OCCCl.S=C=CBr | 81 ± 1 | +36 ± 1
S=C(CBr)OCCCl -> O=CCCl.S[C]CBr | 82 ± 1 | +64 ± 1
CC(=O)CCO.CCO -> CCOC(C)(O)CCO | 34 ± 1 | -10 ± 1
C=C(C)CO.CP(C)C -> C.C=C(C)COP(C)C | 78 ± 1 | -11 ± 1
C=C(C)CO.CP(C)C -> CP(C)CC(C)(C)CO | 86 ± 1 | -23 ± 1
C1=CCC=C1.OCc1ccncc1 -> OCC1=CC=N[C@@H]2[C@H]1[C@@H]1C=C[C@H]2C1 | 29 ± 1 | +1 ± 1
C1=CCC=C1.OCc1ccncc1 -> OCC1=CC=N[C@@H]2[C@H]1[C@H]1C=C[C@@H]2C1 | 31 ± 1 | +1 ± 1
C1=CCC=C1.OCc1ccncc1 -> OC[C@@]12C=CN=C[C@@H]1[C@@H]1C=C[C@H]2C1 | 34 ± 1 | +3 ± 1
C1=CCC=C1.OCc1ccncc1 -> C1=CC(OCc2ccncc2)CC1 | 48 ± 1 | -12 ± 1
C1=CCC=C1.OCc1ccncc1 -> OCc1ccncc1C1C=CCC1 | 50 ± 1 | -20 ± 1
OCCC1C=CCO1 -> C1C[C@@H]2OCC[C@@H]2O1 | 63 ± 1 | -11 ± 1
OCCC1C=CCO1 -> C=CCC(=O)CCO | 63 ± 1 | -6 ± 1
OCCC1C=CCO1 -> C1C[C@@H]2C[C@@H](CO2)O1 | 70 ± 1 | -9 ± 1
OCCC1C=CCO1 -> C=CC1C=CCO1.O | 72 ± 1 | +15 ± 1
OCCC1C=CCO1 -> C=O.CC1C=CCO1 | 95 ± 1 | +20 ± 1
CO/C(C)=C\C(N)=C\Cl -> CC(=O)C(C)/C(N)=C/Cl | 53 ± 2 | -22 ± 1
CO/C(C)=C\C(N)=C\Cl -> CC1(/C=C(/N)CCl)CO1 | 60 ± 2 | +7 ± 1
CO/C(C)=C\C(N)=C\Cl -> CNC(/C=C(/C)O)=C\Cl | 67 ± 1 | -9 ± 1
CO/C(C)=C\C(N)=C\Cl -> CO/C(C)=[C-]\C([NH3+])=C\Cl | 76 ± 1 | +73 ± 1
CO/C(C)=C\C(N)=C\Cl -> C=C([CH-]/C([NH3+])=C/Cl)OC | 81 ± 1 | +51 ± 1
CO/C(C)=C\C(N)=C\Cl -> CO/C(C)=C\C([NH3+])=[C-]\Cl | 108 ± 1 | +60 ± 1
C=CC=C.CO -> C/C=C\CCO | 47 ± 2 | -25 ± 1
C=CC=C.CO -> C/C=C\COC | 50 ± 1 | -13 ± 1
C=CC=C.CO -> C=CC(C)OC | 52 ± 1 | -15 ± 1